Lowest calculated barriers found (electronic energies, gas phase; products apart; machine-learned potential)

**C=C(CN)C1CO1**
→ C=C(CN)CC=O: activation energy 219 ± 9 kJ/mol   ΔE = -93 ± 2 kJ/mol
→ C/C(=C\C=O)CN: activation energy 235 ± 9 kJ/mol   ΔE = -108 ± 2 kJ/mol
→ C=C(CN)C(C)=O: activation energy 259 ± 9 kJ/mol   ΔE = -128 ± 2 kJ/mol
→ C[C@@]1([C@@H]2CO2)CN1: activation energy 315 ± 2 kJ/mol   ΔE = 27 ± 2 kJ/mol

**C=CC1CO1**
→ C=CCC=O: activation energy 209 ± 8 kJ/mol   ΔE = -87 ± 1 kJ/mol
→ C=C[CH-][O+]=C: activation energy 212 ± 8 kJ/mol   ΔE = 157 ± 8 kJ/mol
→ C=CC(C)=O: activation energy 266 ± 9 kJ/mol   ΔE = -123 ± 1 kJ/mol
→ C/C=C\C=O: activation energy 272 ± 8 kJ/mol   ΔE = -104 ± 1 kJ/mol
→ C=C=CCO: activation energy 310 ± 1 kJ/mol   ΔE = 3 ± 1 kJ/mol
→ C/C=C1\CO1: activation energy 350 ± 1 kJ/mol   ΔE = 27 ± 1 kJ/mol

**C=C(C1CO1)C(C)(C)C**
→ C=C(CC=O)C(C)(C)C: activation energy 219 ± 9 kJ/mol   ΔE = -90 ± 2 kJ/mol
→ C/C(=C\C=O)C(C)(C)C: activation energy 268 ± 8 kJ/mol   ΔE = -105 ± 2 kJ/mol
→ C=C(C(C)=O)C(C)(C)C: activation energy 271 ± 9 kJ/mol   ΔE = -120 ± 2 kJ/mol

**C=C(O)C1CO1**
→ C=C(O)CC=O: activation energy 228 ± 9 kJ/mol   ΔE = -87 ± 1 kJ/mol
→ C=[O+][CH-]C(=C)O: activation energy 245 ± 1 kJ/mol   ΔE = 172 ± 1 kJ/mol
→ CC(=O)C1CO1: activation energy 253 ± 1 kJ/mol   ΔE = -39 ± 1 kJ/mol
→ C=C(O)C(C)=O: activation energy 273 ± 8 kJ/mol   ΔE = -133 ± 1 kJ/mol
→ C/C(O)=C\C=O: activation energy 285 ± 8 kJ/mol   ΔE = -115 ± 1 kJ/mol
→ C#CC1CO1.O: activation energy 352 ± 1 kJ/mol   ΔE = 144 ± 1 kJ/mol